Calculated relative energies of isomers, eV (gas phase, no zero-point energy; best shapes found; ±0.03 eV)

| isomer | energy |
|---|---|
| C#CCC/[O+]=C(\O)CCC#N | 0.00 |
| C#CCCOC(=O)CCC#[NH+] | 0.06 |
| C#CCC[OH+]C(=O)CCC#N | 0.71 |
| C#CCC[OH+]/C(O)=C/CC#N | 1.43 |